Reactions found by calculation (gas phase, electronic energies; reactants and products apart; closed-shell steps only; machine-learned potential, ±0.03 eV)

reactant: C[C@@:1]1([OH:2])[C@H]2[C@@:4](Cl)([O:3]1)[O:5]2
product: C[C:1](C([C:4](Cl)=[O:3])[OH:5])=[O:2]
bonds: broken C1–O3, O2–H6, C4–O5; formed O5–H6
reaction energy: -2.06 eV
barrier: 0.51 eV

reactant: C[C@]1(O)[O:1][C@@:2]2(Cl)[O:3][C@@H:4]12
product: C[C@]1(O)[O:1][C@@H:4]1[C:2](Cl)=[O:3]
bonds: broken O1–C2, O3–C4; formed O1–C4
reaction energy: -1.22 eV
barrier: 1.85 eV


reactant: C/N=C(\C)[NH:1][CH:2]([CH2:3]S)[S:4][F:5]
product: C/N=C(C)/[N:1]=[CH:2]/[S:4][CH2:3]S.[FH:5]
bonds: broken N1–H6, C2–C3, S4–F5; formed C3–S4, F5–H6
reaction energy: -0.11 eV
barrier: 1.82 eV

reactant: C/N=C(\C)[NH:1][CH:2](CS)[S:3]F
product: C/N=C(C)/[N:1]=[CH:2]/CS.F[SH:3]
bonds: broken N1–H4, C2–S3; formed S3–H4
reaction energy: 1.19 eV
barrier: 2.09 eV


reactant: FC1C(=[CH2:1])C=[CH:2]1.OC[N:3]=[C:4]=S
product: OC[N:3]1[CH2:1]C2=C[C@@H:2]([C@@H]2F)[C:4]1=S
bonds: formed C1–N3, C2–C4
reaction energy: 0.24 eV
barrier: 1.66 eV

reactant: FC1C(=[CH2:1])C=[CH:2]1.OCN=[C:3]=[S:4]
product: OC/N=[C:3]1\[CH2:1]C2=C[C@H:2]([C@@H]2F)[S:4]1
bonds: formed C1–C3, C2–S4
reaction energy: 0.64 eV
barrier: 1.78 eV


reactant: CCN1CCC[N:1]=C1[CH3:2]
product: CCN1CCC[NH:1]C1=[CH2:2]
bonds: broken C2–H3; formed N1–H3
reaction energy: 0.51 eV
barrier: 2.61 eV

reactant: CC[N:1]1C(C)=N[CH2:4][CH2:3][CH2:2]1
product: CC/[N:1]=C(\C)N=[CH2:4].[CH2:2]=[CH2:3]
bonds: broken N1–C2, C3–C4
reaction energy: 1.91 eV
barrier: 2.63 eV

reactant: CC1=[N:4]CCC[N:3]1[CH2:2][CH3:1]
product: CC1=[N:3]CCC[NH:4]1.[CH2:1]=[CH2:2]
bonds: broken C1–H5, C2–N3; formed N4–H5
reaction energy: 0.89 eV
barrier: 2.85 eV

reactant: CC[N:1]1[CH2:2]CCN=[C:3]1C
product: CC/[N:1]=[CH:2]/CC/N=[CH:3]/C
bonds: broken N1–C3, C2–H4; formed C3–H4
reaction energy: 0.80 eV
barrier: 4.26 eV